Reactions found by calculation (gas phase, electronic energies; products apart, ions in contact; ±0.03 eV)

CS[SiH2]NC#C[N:1]([NH2:2])[Cl:3] → CS[SiH2]NC#C[N:1]=[NH:2].[ClH:3] (loss of hydrogen chloride): broken N1–Cl3, N2–H4; formed Cl3–H4; barrier 0.21 eV, ΔE -0.48 eV

CS[SiH2]NC#C[N:1](N)[Cl:2] → CS[SiH2]NC#C[N:1]=[NH2+].[Cl-:2] (dissociation): broken N1–Cl2; barrier 0.22 eV, ΔE -0.80 eV